Calculated reaction path (electronic energies, gas phase; ±3 kJ/mol)

C/C=C/C(C)O[SiH2]O → C/C=C/CC.O=[SiH]O

Reactant (Å):
C -0.61 -2.64 1.12
C -0.65 -1.15 1.01
C -0.53 -0.48 -0.13
C -0.58 1.01 -0.23
C -1.69 1.49 -1.14
O 0.65 1.53 -0.75
Si 2.11 1.28 -0.07
O 2.80 -0.16 -0.44
H -0.45 -3.10 0.15
H 0.20 -2.96 1.79
H -1.54 -3.03 1.54
H -0.78 -0.59 1.93
H -0.38 -1.01 -1.07
H -0.72 1.42 0.78
H -1.67 2.58 -1.21
H -2.65 1.18 -0.75
H -1.55 1.08 -2.13
H 2.95 2.38 -0.57
H 1.99 1.27 1.40
H 3.10 -0.29 -1.34

Transition state (Å), 205 kJ/mol above it:
C 0.25 -2.08 1.59
C -0.18 -0.69 1.19
C -0.87 -0.45 0.00
C -1.19 0.86 -0.32
C -1.84 1.23 -1.61
O 0.62 1.72 -0.68
Si 1.83 0.93 -0.08
O 2.64 -0.13 -1.03
H 0.61 -2.63 0.72
H 1.04 -2.05 2.34
H -0.60 -2.61 2.00
H -0.38 -0.01 2.01
H -0.83 -1.19 -0.79
H -1.29 1.56 0.49
H -1.54 2.24 -1.89
H -2.92 1.22 -1.48
H -1.57 0.54 -2.40
H 2.82 1.68 0.70
H 1.17 -0.05 1.01
H 2.24 -0.27 -1.89

Product (Å), at 47 kJ/mol:
C -0.12 -2.09 1.88
C 0.45 -0.79 1.32
C -0.18 -0.44 0.01
C -0.98 0.62 -0.20
C -1.73 0.89 -1.47
O 0.74 2.75 -1.41
Si 1.41 1.58 -0.73
O 2.26 0.42 -1.49
H 0.03 -2.92 1.18
H 0.36 -2.36 2.82
H -1.19 -2.00 2.05
H 0.30 0.02 2.03
H -0.03 -1.15 -0.80
H -1.14 1.32 0.62
H -1.46 1.87 -1.85
H -2.80 0.86 -1.27
H -1.50 0.14 -2.22
H 1.86 1.54 0.67
H 1.53 -0.91 1.18
H 2.21 0.45 -2.44

Changing bonds at start, saddle and product (Å; atoms numbered as listed): C4–O6 1.43, 2.03, 2.99; Si7–H19 1.47, 1.61, 3.14; C2–H19 3.61, 1.50, 1.09


COOCc1ccc(C(F)(F)F)cc1.[F-] → COC([O-])c1ccc(C(F)(F)F)cc1.F

Reactant (Å):
C -0.11 -1.32 1.31
O -0.45 -2.56 0.68
O -1.81 -2.42 0.17
C -2.61 -3.09 1.11
C 0.26 -0.23 0.35
C 0.89 0.91 0.87
C 1.23 1.95 0.03
C 0.94 1.87 -1.34
C 1.30 3.03 -2.21
F 2.60 3.37 -2.12
F 0.61 4.14 -1.90
F 1.06 2.79 -3.52
C 0.33 0.74 -1.86
C -0.01 -0.31 -1.02
H -0.92 -1.00 1.96
H 0.73 -1.51 1.99
H -3.64 -2.96 0.76
H -2.37 -4.15 1.16
H -2.51 -2.64 2.11
H 1.13 0.87 1.95
H 1.73 2.83 0.42
H 0.12 0.68 -2.92
H -0.49 -1.19 -1.42
F 1.26 -0.15 3.42

Transition state (Å), 11 kJ/mol above it:
C -0.09 -1.29 1.34
O -0.49 -2.47 0.74
O -1.90 -2.32 0.17
C -2.70 -3.00 1.09
C 0.21 -0.18 0.40
C 0.76 1.00 0.91
C 1.10 2.05 0.07
C 0.89 1.93 -1.31
C 1.26 3.08 -2.19
F 2.56 3.41 -2.09
F 0.58 4.20 -1.89
F 1.03 2.83 -3.49
C 0.36 0.76 -1.83
C 0.02 -0.29 -0.98
H -0.80 -0.97 2.12
H 0.97 -1.51 2.02
H -3.72 -2.91 0.72
H -2.42 -4.06 1.15
H -2.63 -2.56 2.09
H 0.97 1.06 1.97
H 1.54 2.95 0.47
H 0.20 0.67 -2.90
H -0.41 -1.20 -1.38
F 1.98 -1.50 2.79

Product (Å), at -338 kJ/mol:
C -0.42 -1.16 1.17
O 0.48 -2.15 1.14
O -1.76 -1.57 0.76
C -2.21 -2.64 1.56
C -0.04 -0.06 0.21
C 0.55 1.11 0.68
C 0.98 2.10 -0.20
C 0.81 1.91 -1.57
C 1.27 2.99 -2.50
F 2.59 3.25 -2.36
F 0.64 4.16 -2.29
F 1.08 2.68 -3.79
C 0.22 0.75 -2.05
C -0.20 -0.23 -1.16
H -0.54 -0.73 2.19
H 0.61 -2.66 2.31
H -3.21 -2.90 1.21
H -1.54 -3.50 1.48
H -2.26 -2.35 2.62
H 0.69 1.24 1.74
H 1.44 3.00 0.17
H 0.09 0.61 -3.12
H -0.67 -1.14 -1.52
F 0.69 -3.06 3.30

Bond lengths, start to saddle to product (Å; atoms in order): C1–H16 1.09, 1.27, 2.14; O2–O3 1.46, 1.53, 2.34; C1–O3 2.32, 2.39, 1.45; H16–F24 2.04, 1.27, 1.07